Partners for O=C1C=C(CCl)C(=O)O1: lowest computed barriers found (electronic energies, gas phase; relative to separate molecules; from a machine-learned potential, ±0.8 kcal/mol)

formonitrile oxide: O=C1OC(=O)[C@@]2(CCl)C=NO[C@@H]12, barrier 12.3 kcal/mol, ΔE -37.2 kcal/mol
isoprene: CC1=CC[C@@]2(CCl)C(=O)OC(=O)[C@H]2C1, barrier 16.0 kcal/mol, ΔE -44.2 kcal/mol
vinyl alcohol: O=CCC1(O)OC(=O)C=C1CCl, barrier 19.0 kcal/mol, ΔE -16.8 kcal/mol
hydrogen bromide: O=C1OC(O)(Br)C=C1CCl, barrier 21.0 kcal/mol, ΔE -0.3 kcal/mol
hydrogen fluoride: O=C(F)/C=C(/CCl)C(=O)O, barrier 36.9 kcal/mol, ΔE -1.1 kcal/mol
hydrogen sulfide: O=C1OC(O)(S)C=C1CCl, barrier 37.5 kcal/mol, ΔE -0.7 kcal/mol